Calculated relative energies of isomers, kcal/mol (gas phase, electronic energies; best shapes found; machine-learned potential, ±0.4 kcal/mol)

| isomer | energy |
|---|---|
| CC1=C[C@H]2C[C@H](C)[C@]1(O)C2 | 0.0 |
| CCCC=C=C(C)C(C)=O | 18.7 |
| CC1=C=CC[C@H](C)[C@@]1(C)O | 42.9 |